Isomers, calculated energies in kcal/mol (gas phase, electronic energies; best shapes found; from a machine-learned potential, ±0.7 kcal/mol)

CC(=C=S)C=N  0.0
CC1=CNC1=S  10.6
CC1=CN=C1S  39.1
C=C1[C@H]2N[C@@]12S  54.2

---

C[S+](O)/C(C(=O)O)=C(\[O-])O  0.0
CS(=O)C(C(=O)O)C(=O)O  1.7
C[S+](/C=C(/[O-])O)OC(=O)O  14.4
[CH2-][S+](O)C(C(=O)O)C(=O)O  33.0
[CH2-][S+]1OC(O)(O)C1C(=O)O  39.1

---

C[C@H](F)C[C@H]1CS1  0.0
CC(F)CCC=S  1.9
CC(F)C/C=C\S  2.9

---

CC(=S)C(C#N)(CF)CS  0.0
C=C(S)C(C#N)(CF)CS  7.4
CC(=S)C1(CF)[C]NSC1  39.2